Calculated reactions, lowest barriers found (gas phase, no zero-point energy; ±0.6 kcal/mol)

reaction, barrier, reaction energy (kcal/mol)
COC12[BH2-][SH+]C1(SC)C2>>C/[O+]=C1/[BH2-][SH+][C-](SC)C1  29.6  24.4
COC12[BH2-][SH+]C1(SC)C2>>COC12[BH2-]SC1([SH+]C)C2  36.4  24.2
COC12[BH2-][SH+]C1(SC)C2>>C/[O+]=C1\[BH2-]SC(SC)C1  47.7  -28.0
COC12[BH2-][SH+]C1(SC)C2>>BS[C@]1(SC)C[C@H]1OC  53.0  -20.7